Substituent effects on [R]C(Br)CCN (loss of hydrogen bromide), computed (gas phase, no zero-point energy; products apart; closed-shell steps only; lowest routes found; ±2 kJ/mol)

R = carbamoyl: NCCC(Br)C(N)=O → Br.NC/C=C/C(N)=O

R,barrier / kJ/mol,reaction energy / kJ/mol
4-methoxyphenyl,184,84
isopropenyl,194,76
ethynyl,217,67
carbamoyl,223,84
difluoromethyl,250,84
trifluoromethyl,263,86